Calculated reactions (gas phase, electronic energies; closed-shell steps only; from a machine-learned potential, ±0.6 kcal/mol)

reactant: N#CC/C(=N\O)C(N)=O
product: N#C[CH-]/C(=N\[OH2+])C(N)=O
barrier: 60.7 kcal/mol

reactant: N#CC/C(=N\O)C(N)=O
product: C#N.C=C(N=O)C(N)=O
barrier: 69.8 kcal/mol

reactant: N#CC/C(=N\O)C(N)=O
product: CC#N.NC([O-])=C=[N+]=O
barrier: 80.3 kcal/mol

reactant: N#CC/C(=N\O)C(N)=O
product: N=C1C/C(=N\O)C(=O)N1
barrier: 82.2 kcal/mol

reactant: N#CC/C(=N\O)C(N)=O
product: N#CC/C(N=O)=C(/N)O
barrier: 83.7 kcal/mol

reactant: N#CC/C(=N\O)C(N)=O
product: N=C1C/C(=N\O)C(=N)O1
barrier: 85.5 kcal/mol